Computed activation energies (gas phase, electronic energies)

reaction, barrier (kcal/mol)
CS(=O)CSSCS -> C[S+](O)[CH-]SSCS | 45.2 ± 0.6
CS(=O)CSSCS -> [CH2-][S+](O)CSSCS | 50.2 ± 0.6
CS(=O)CSSCS -> CSCSSCSO | 51.1 ± 0.6
CS(=O)CSSCS -> C=S.CS(=O)CSS | 52.1 ± 0.6
CS(=O)CSSCS -> [CH2-][S+](C)OSSCS | 61.6 ± 2.1
CS(=O)CSSCS -> CS(=O)CS.S=CS | 71.7 ± 2.1
CC(Cl)[Si](C)(C)N(C)CBr -> C=C[Si](C)(C)N(C)CBr.Cl | 53.0 ± 0.7
CC(Cl)[Si](C)(C)N(C)CBr -> CC(C)[Si](C)(Cl)N(C)CBr | 59.9 ± 0.7
CC(Cl)[Si](C)(C)N(C)CBr -> CC(Br)[Si](C)(C)N(C)CCl | 69.6 ± 2.1
CC(Cl)[Si](C)(C)N(C)CBr -> C=N[Si](C)(C)C(C)Cl.CBr | 79.0 ± 0.8
CC(Cl)[Si](C)(C)N(C)CBr -> C.CC(Cl)[Si](C)(C)/N=C\Br | 92.4 ± 2.1
CC(Cl)[Si](C)(C)N(C)CBr -> C.C/C(Cl)=[Si](/C)N(C)CBr | 95.5 ± 0.7
CC(Cl)[Si](C)(C)N(C)CBr -> C.C=[Si](C(C)Cl)N(C)CBr | 96.3 ± 0.7